Isomers, calculated energies in kcal/mol (electronic energies, gas phase; best shapes found; ±0.6 kcal/mol)

| isomer | energy |
|---|---|
| C=C1CC(C#N)=C1N | 0.0 |
| C=C1CC(C#N)C1=N | 3.8 |
| C#CC/C(C#N)=C/N | 10.0 |
| C[C@@]12C[C@]1(C#N)C2=N | 24.9 |
| C=C1CC(=C=N)C1=N | 27.6 |
| CC1=CC(C#N)=C1N | 29.8 |